Isomers by computed energy, kJ/mol (gas phase, electronic energies; best shapes found; machine-learned potential)

| isomer | energy |
|---|---|
| C=C(NS/C(C)=N/C)C(Cl)Br | 0 |
| C=N[C@]1(C)SN[C@@]1(C)[C@H](Cl)Br | 24 ± 3 |
| C=[N+]=C(C)[C@@](C)(N[S-])[C@H](Cl)Br | 110 ± 9 |

| isomer | energy |
|---|---|
| C/C(C=S)=C(/C)CS | 0 |
| C/C(C=S)=C(\C)CS | 1 ± 2 |
| C=C(CS)/C(C)=C\S | 23 ± 2 |

| isomer | energy |
|---|---|
| CSC(=O)CNC(C)=S | 0 |
| CSC1(C)NCC(=O)S1 | 14 ± 3 |
| CSC(C)(S)NC=C=O | 165 ± 3 |

| isomer | energy |
|---|---|
| [BH3-]/[O+]=C/Cc1ccco1 | 0 |
| [BH3-]O/C=C\C1=[O+]CC=C1 | 6 ± 3 |
| [BH3-]/[O+]=C/C=C=C/C=C\O | 131 ± 3 |
| [BH3-]/[O+]=C/CC#CCC=O | 145 ± 3 |